Calculated reaction energies (gas phase, electronic energies; ±0.5 kcal/mol)

C[BH:1][C:2]12CCN1[CH2:3]2>>C[BH-:1]1[C:2]2=[N+](CC2)[CH2:3]1
broken C2–C3; formed B1–C3
reaction energy 12.1 kcal/mol